Lowest calculated barriers found (gas phase, no zero-point energy; products apart; closed-shell steps only; from a machine-learned potential)

reaction, reaction energy, barrier (kJ/mol)
C=CCC(C=O)C(=C)O>>C[C@@H]1CC(=O)[C@@H](C=O)C1  -130 ± 2  171 ± 2
C=CCC(C=O)C(=C)O>>C[C@@H]1CC(=O)[C@H](C=O)C1  -128 ± 2  172 ± 2
C=CCC(C=O)C(=C)O>>O=CC1CCCCC1=O  -131 ± 2  183 ± 2
C=CCC(C=O)C(=C)O>>C=C1O[C@@H](C)C[C@H]1C=O  -61 ± 2  226 ± 2
C=CCC(C=O)C(=C)O>>C=C(O)[C@@H]1C=CC[C@@H]1O  -39 ± 2  262 ± 2
C=CCC(C=O)C(=C)O>>C=C(O)C1=COC(C)C1  -45 ± 2  264 ± 2
C=CCC(C=O)C(=C)O>>C=C/C=C/C(=C)O.C=O  92 ± 2  282 ± 2
C=CCC(C=O)C(=C)O>>C=C(O)C=C=O.C=CC  79 ± 2  288 ± 2
C[C@@H]1CC(=O)S[C@@]1(Cl)NP>>CC1CC(=O)S/C1=N/P.Cl  45 ± 3  100 ± 3
C[C@@H]1CC(=O)S[C@@]1(Cl)NP>>CC1CC(=O)[NH+](P)C1([S-])Cl  132 ± 3  152 ± 3
C[C@@H]1CC(=O)S[C@@]1(Cl)NP>>CC(CC(O)=S)/C(Cl)=N/P  53 ± 3  169 ± 3
C[C@@H]1CC(=O)S[C@@]1(Cl)NP>>CC(CC(=O)S)/C(Cl)=N/P  37 ± 3  187 ± 3
C[C@@H]1CC(=O)S[C@@]1(Cl)NP>>C/C(CC(=O)S)=C(/Cl)NP  76 ± 3  235 ± 3
C[C@@H]1CC(=O)S[C@@]1(Cl)NP>>C[C@H](C=C=O)[C@](S)(Cl)NP  130 ± 3  280 ± 3
C[C@@H]1CC(=O)S[C@@]1(Cl)NP>>C[C@@H]1C=C(O)S[C@@]1(Cl)NP  88 ± 3  324 ± 3
C=NOC(=O)[C@@H]1CNC[C@H]1P>>C#N.O=C(O)[C@@H]1CNC[C@H]1P  -136 ± 3  233 ± 4
C=NOC(=O)[C@@H]1CNC[C@H]1P>>C=NCC(CP)C(=O)ON=C  50 ± 3  426 ± 3
CNC1=CC(O)C(=S)C1>>CNC1=CC(=S)C=C1.O  17 ± 3  220 ± 3
CNC1=CC(O)C(=S)C1>>CN[C@@]12CC(=S)[C@@H](C1)O2  77 ± 3  254 ± 3
CNC1=CC(O)C(=S)C1>>C/N=C1\C[C@@]2(S)[C@H](O)[C@@H]12  133 ± 3  261 ± 3
CNC1=CC(O)C(=S)C1>>C/N=C1/C[C@@]2(S)[C@H](O)[C@@H]12  132 ± 3  268 ± 3
CNC1=CC(O)C(=S)C1>>CN[C@@H]1CC(=S)[C@H]2O[C@H]21  76 ± 3  354 ± 3
CNC1=CC(O)C(=S)C1>>CN/C(=C/C=O)CC=S  27 ± 3  378 ± 3
CCC(C)(O)C(=O)CO>>CC[C@@](C)(O)[C@@H](O)C=O  17 ± 2  200 ± 2
CCC(C)(O)C(=O)CO>>C=C(CC)C(=O)CO.O  63 ± 2  297 ± 2
CCC(C)(O)C(=O)CO>>C/C=C(/C)C(=O)CO.O  64 ± 2  310 ± 2
CCC(C)(O)C(=O)CO>>C/C(O)=C(/O)CO.C=C  156 ± 2  329 ± 2
CCC(C)(O)C(=O)CO>>CC.CC(=O)C(=O)CO  67 ± 2  379 ± 2
CCC(C)(O)C(=O)CO>>C=O.CCC(C)(O)C=O  109 ± 2  444 ± 2
F[C@@H]1CC[C@H]2CSC=C21>>C1=CC2=CSCC2C1.F  33 ± 3  225 ± 3
F[C@@H]1CC[C@H]2CSC=C21>>F[C@@H]1CC[C@H]2C[C@]21C=S  63 ± 3  246 ± 9
F[C@@H]1CC[C@H]2CSC=C21>>F[C@H]1SC[C@@H]2CCC=C21  1 ± 3  248 ± 3
F[C@@H]1CC[C@H]2CSC=C21>>FC1CCC2=C1[CH-][SH+]C2  217 ± 3  258 ± 3
F[C@@H]1CC[C@H]2CSC=C21>>C=C1CC[C@@H](F)[C@@H]1C=S  62 ± 3  289 ± 3
F[C@@H]1CC[C@H]2CSC=C21>>F[C@@H]1[C@@H]2C[C@H]3CSC[C@@]312  124 ± 3  369 ± 9